Isomers by computed energy, kcal/mol (gas phase, no zero-point energy; best shapes found; ±0.5 kcal/mol)

isomer,energy
C=NC(N)NP=O,0.0
NC1N=COPN1,2.9
N=CNPOC=N,5.8
N=C/N=C\OPN,12.7
NC(N=P)NC=O,24.1
[NH3+]C1N=COP[N-]1,35.8

isomer,energy
CC1(C(N)=O)CCCC1,0.0
CC1(C(=N)O)CCCC1,10.7
CC1(O)CCCCC1=N,13.2